Calculated reactions, lowest barriers found (gas phase, electronic energies; products apart)

reaction, barrier, reaction energy (kcal/mol)
C=C1CCCC1(Cl)COC>>C=C1CCC=C1COC.Cl  46.8 ± 0.7  14.1 ± 0.7
C=C1CCCC1(Cl)COC>>C.C=C1CCCC1(Cl)C=O  88.8 ± 2.1  -0.6 ± 0.7
C=C1CCCC1(Cl)COC>>C[C@@]12CCC[C@]1(Cl)COC2  92.7 ± 0.7  -21.1 ± 0.7